Calculated reactions, lowest barriers found (electronic energies, gas phase; relative to the pair in contact; products in contact; closed-shell steps only; machine-learned potential)

CC(=O)C1=CC(=O)C=CC1=O.[Cl-]

| product | barrier (kJ/mol) | reaction energy (kJ/mol) |
|---|---|---|
| CC(=O)C(=C=O)/C=C([O-])\C=C\Cl | 259 ± 4 | 178 ± 4 |
| C/C([O-])=C(/C=C=O)C(=O)/C=C\Cl | 280 ± 9 | 171 ± 4 |
| CC(=O)C(=C=O)/C=C([O-])\C=C/Cl | 289 ± 9 | 201 ± 4 |

O=C1C=CC(=O)C=C1.O=P([O-])(O)O

| product | barrier (kJ/mol) | reaction energy (kJ/mol) |
|---|---|---|
| O=C1C=CC([O-])=CC1OP(=O)(O)O | 58 ± 4 | 48 ± 4 |
| C=CC(=O)/C=C\C(=O)OP(=O)([O-])O | 325 ± 4 | 10 ± 4 |

CC(=O)CC1=CC(=O)C=CC1=O.[Br-]

| product | barrier (kJ/mol) | reaction energy (kJ/mol) |
|---|---|---|
| C=C1C=C([O-])C=CC1=O.CC(=O)Br | 169 ± 4 | 144 ± 4 |
| O=C1C=CC(=O)C(CC(=O)Br)=C1.[CH3-] | 312 ± 9 | 261 ± 10 |
| CC(=O)CBr.O=C1C=C=C([O-])C=C1 | 434 ± 9 | 286 ± 4 |

O=C1C=CC(=O)C(Oc2ccccc2)=C1.[Br-]

| product | barrier (kJ/mol) | reaction energy (kJ/mol) |
|---|---|---|
| Brc1ccccc1.O=C1C=CC(=O)C([O-])=C1 | 201 ± 5 | 45 ± 5 |
| O=C=C/C(Oc1ccccc1)=C([O-])\C=C/Br | 324 ± 6 | 254 ± 5 |

COCC1=CC(=O)C=CC1=O.O=[N+]=O

| product | barrier (kJ/mol) | reaction energy (kJ/mol) |
|---|---|---|
| C/[O+]=C/C1=CC(=O)C=CC1O[N+](=O)[O-] | 219 ± 4 | -15 ± 4 |

O=C1C=CC(=O)C(C2CC2)=C1.[BH4-]

| product | barrier (kJ/mol) | reaction energy (kJ/mol) |
|---|---|---|
| B.O=C1C=C(C2CC2)C([O-])=CC1 | 18 ± 4 | 4 ± 4 |
| [BH3-][OH+]c1ccc([O-])c(C2CC2)c1 | 68 ± 4 | -117 ± 4 |

COC1=CC(=O)C=CC1=O.[BH4-]

| product | barrier (kJ/mol) | reaction energy (kJ/mol) |
|---|---|---|
| B.C.O=C1C=CC(=O)C([O-])=C1 | 87 ± 3 | -68 ± 3 |
| [BH3-][OH+]c1ccc([O-])c(OC)c1 | 93 ± 3 | -94 ± 3 |
| CO[C@@]12[BH2-][C@@H]1C(=O)C=CC2=O.[H][H] | 146 ± 3 | -72 ± 3 |
| BOc1ccc([O-])cc1OC.[H][H] | 163 ± 9 | -126 ± 3 |

C[C+](C)C.O=C1C=CC(=O)C(CO)=C1

| product | barrier (kJ/mol) | reaction energy (kJ/mol) |
|---|---|---|
| C=C(C)C.O=C1C=CC(=O)C(C[OH2+])=C1 | 40 ± 2 | 29 ± 2 |

C=C[O-].O=C1C=CC(=O)C(Br)=C1

| product | barrier (kJ/mol) | reaction energy (kJ/mol) |
|---|---|---|
| C=COC1=CC(=O)C=CC1=O.[Br-] | 18 ± 4 | -102 ± 4 |
| C=COC1([O-])C=CC(=O)C(Br)=C1 | 37 ± 4 | -8 ± 4 |
| C=COC1([O-])C=CC(=O)C=C1Br | 42 ± 4 | -13 ± 4 |
| C=CO.O=C1C=C=C([O-])C(Br)=C1 | 76 ± 4 | 75 ± 4 |

N#CCC1=CC(=O)C=CC1=O.[N-]=[N+]=[N-]

| product | barrier (kJ/mol) | reaction energy (kJ/mol) |
|---|---|---|
| N#CCC1=C([O-])C=CC(=O)C1N=[N+]=[N-] | 59 ± 4 | 46 ± 4 |
| N#CC[C@@]12N=N[N-][C@@H]1C(=O)C=CC2=O | 66 ± 4 | 9 ± 4 |
| N#CCC1=CC(=O)[C@@H]2[N-]N=N[C@@H]2C1=O | 80 ± 4 | 20 ± 4 |
| N#CCC(=C=O)/C=C([O-])\C=C/N=[N+]=[N-] | 279 ± 9 | 201 ± 4 |

NC1=CC(=O)C=CC1=O.[F-]

| product | barrier (kJ/mol) | reaction energy (kJ/mol) |
|---|---|---|
| NC1=CC(=O)C(F)C=C1[O-] | 23 ± 3 | -52 ± 3 |

CSC1=CC(=O)C=CC1=O.[Cl-]

| product | barrier (kJ/mol) | reaction energy (kJ/mol) |
|---|---|---|
| CCl.O=C1C=CC(=O)C([S-])=C1 | 119 ± 3 | 41 ± 3 |
| CSC(=C=O)/C=C([O-])\C=C/Cl | 313 ± 4 | 230 ± 3 |
| CS/C(Cl)=C/C([O-])=C\C=C=O | 317 ± 3 | 249 ± 3 |